Lowest calculated barriers found (electronic energies, gas phase; products apart; closed-shell steps only; from a machine-learned potential)

From CC/C=C/COOC
- CC/C=C/C=O.CO: ΔE = -53.4 ± 0.3 kcal/mol, barrier 41.0 ± 2.0 kcal/mol  (loss of methanol)

From O=[N+]([O-])NC/C=C/CF
- [O-]/[N+](O)=N\C/C=C/CF: ΔE = +7.9 ± 0.6 kcal/mol, barrier 38.8 ± 0.6 kcal/mol  ([1,3] hydrogen shift)
- C=CC(CF)O[N+](=N)[O-]: ΔE = +15.1 ± 0.6 kcal/mol, barrier 45.8 ± 0.7 kcal/mol  ([3,3] sigmatropic shift)
- N=C/C=C/CF.O=NO: ΔE = -1.6 ± 0.6 kcal/mol, barrier 50.7 ± 0.7 kcal/mol
- N=[N+]([O-])OC/C=C/CF: ΔE = +14.2 ± 0.6 kcal/mol, barrier 66.9 ± 0.6 kcal/mol  ([1,3] shift of a group)
- C=C=CCF.N=[N+]([O-])O: ΔE = +40.2 ± 0.6 kcal/mol, barrier 71.8 ± 0.6 kcal/mol

From COP(=O)(C/C=C\CN)OC
- COP(O)(=C/C=C\CN)OC: ΔE = +37.5 ± 0.8 kcal/mol, barrier 63.4 ± 0.8 kcal/mol  ([1,3] hydrogen shift)
- COP1(O)(OC)CC=CC1N: ΔE = +33.5 ± 0.8 kcal/mol, barrier 67.1 ± 0.8 kcal/mol
- COP(=O)(OC)[C@@H]1C[C@H]1CN: ΔE = +3.3 ± 0.8 kcal/mol, barrier 72.9 ± 0.8 kcal/mol

From O=P(O)(O)C/C=C/CC(F)(F)F
- C=CCCC(F)(F)F.O=P(=O)O: ΔE = +43.7 ± 0.8 kcal/mol, barrier 43.9 ± 0.9 kcal/mol
- OP(O)(O)=C/C=C/CC(F)(F)F: ΔE = +37.4 ± 0.8 kcal/mol, barrier 63.1 ± 0.8 kcal/mol  ([1,3] hydrogen shift)
- OP1(O)(O)C/C1=C/CC(F)(F)F: ΔE = +63.0 ± 0.8 kcal/mol, barrier 67.8 ± 0.8 kcal/mol

From [N-]=[N+]=NC/C=C/CC(N)=O
- C=CC(CC(N)=O)N=[N+]=[N-]: ΔE = -1.1 ± 0.7 kcal/mol, barrier 24.0 ± 0.7 kcal/mol  ([3,3] sigmatropic shift)
- N#N.NC(=O)C[C@@H]1[C@H]2CN12: ΔE = -25.1 ± 0.7 kcal/mol, barrier 41.0 ± 2.1 kcal/mol  (loss of nitrogen)
- N#N.N=C/C=C/CC(N)=O: ΔE = -55.2 ± 0.7 kcal/mol, barrier 42.2 ± 2.1 kcal/mol  (loss of nitrogen)
- [N-]=[N+]=NC/C=C/CC(=N)O: ΔE = +12.0 ± 0.7 kcal/mol, barrier 47.2 ± 0.7 kcal/mol  ([1,3] hydrogen shift)
- N=N/N=C/C=C/CC(N)=O: ΔE = +6.1 ± 0.7 kcal/mol, barrier 57.7 ± 0.7 kcal/mol  ([1,4] hydrogen shift)
- C=CCCN=[N+]=[N-].N=C=O: ΔE = +17.1 ± 0.7 kcal/mol, barrier 59.9 ± 0.7 kcal/mol  (loss of isocyanic acid)

From CS(=O)(=O)C/C=C/CC=[N+]=[N-]
- CS(=O)(=O)C[C@@H]1N=N[C@H]2C[C@H]21: ΔE = -7.2 ± 0.8 kcal/mol, barrier 24.1 ± 0.8 kcal/mol
- CS(=O)(=O)C[C@@H]1[C@H]2CC=NN21: ΔE = -6.3 ± 0.8 kcal/mol, barrier 27.9 ± 0.8 kcal/mol
- CS(=O)(=O)C/C=C/C=C/N=N: ΔE = -0.9 ± 0.8 kcal/mol, barrier 52.8 ± 0.8 kcal/mol  ([1,4] hydrogen shift)
- CS(=O)(=O)C/C=C/C=C\N=N: ΔE = -0.4 ± 0.8 kcal/mol, barrier 56.0 ± 0.8 kcal/mol  ([1,4] hydrogen shift)
- C=S(=O)(O)C/C=C/CC=[N+]=[N-]: ΔE = +46.7 ± 0.8 kcal/mol, barrier 63.5 ± 0.8 kcal/mol  ([1,3] hydrogen shift)
- CS(=O)C/C=C/CC=O.N#N: ΔE = -42.1 ± 0.8 kcal/mol, barrier 92.2 ± 2.2 kcal/mol  (loss of nitrogen)

From CC(C)(C)C/C=C/CN=[N+]=[N-]
- C=CC(CC(C)(C)C)N=[N+]=[N-]: ΔE = +2.1 ± 0.8 kcal/mol, barrier 25.1 ± 0.8 kcal/mol  ([3,3] sigmatropic shift)
- CC(C)(C)C[C@@H]1[C@H]2CN21.N#N: ΔE = -21.5 ± 0.8 kcal/mol, barrier 41.2 ± 0.8 kcal/mol  (loss of nitrogen)
- CC(C)(C)C/C=C/C=N.N#N: ΔE = -54.6 ± 0.8 kcal/mol, barrier 41.4 ± 2.1 kcal/mol  (loss of nitrogen)
- C=N/N=N\C=C\CC(C)(C)C: ΔE = +17.3 ± 0.8 kcal/mol, barrier 55.6 ± 0.8 kcal/mol  ([1,4] shift of a group)
- CC(C)(C)CC1=CCN=NN1: ΔE = -9.7 ± 0.8 kcal/mol, barrier 56.8 ± 0.8 kcal/mol
- CC(C)(C)C/C=C/C=N/N=N: ΔE = +6.1 ± 0.8 kcal/mol, barrier 57.5 ± 0.8 kcal/mol  ([1,4] hydrogen shift)
- CC(C)(C)C/C=C/C=N\N=N: ΔE = +8.4 ± 0.8 kcal/mol, barrier 66.2 ± 0.8 kcal/mol  ([1,4] hydrogen shift)

From [N-]=[N+]=NC/C=C/CC(F)(F)F
- C=CC(CC(F)(F)F)N=[N+]=[N-]: ΔE = +1.0 ± 0.8 kcal/mol, barrier 25.5 ± 0.8 kcal/mol  ([3,3] sigmatropic shift)
- N#N.N=C/C=C/CC(F)(F)F: ΔE = -53.8 ± 0.8 kcal/mol, barrier 40.7 ± 2.1 kcal/mol  (loss of nitrogen)
- FC(F)(F)C[C@@H]1[C@H]2CN21.N#N: ΔE = -22.5 ± 0.8 kcal/mol, barrier 41.0 ± 2.1 kcal/mol  (loss of nitrogen)